Loss of hydrogen chloride, calculated (gas phase, no zero-point energy; ±0.6 kcal/mol)

(barrier; kcal/mol)
CCCC(N)(Cl)CO | CC/C=C(\N)CO.Cl | 22.2
CC[C@@](Cl)(NOC)[C@H](N)OC | CC/C(=N/OC)C(N)OC.Cl | 22.6
CCC(O)(Cl)/C(=C/S)SC | CCC(=O)/C(=C/S)SC.Cl | 23.4
CCCC(N)(Cl)CO | CC/C=C(/N)CO.Cl | 25.0
C=C1[C@@H](C)C(=N)[C@]1(S)Cl | C=C1C(=S)C(=N)C1C.Cl | 41.4
O=C[C@@H](O)[C@H](O)Cl | Cl.O=C/C(O)=C/O | 50.2